Loss of hydrogen sulfide: 6 computed examples (gas phase, electronic energies; products apart; closed-shell steps only; from a machine-learned potential)

(barrier, reaction energy; kcal/mol)
- CNC(C)(C)SC(O)S → CNC(C)(C)SC=O.S: 42.9 ± 0.6, +4.9 ± 0.6
- CC1=CCOC1(C)S → C=C1OCC=C1C.S: 45.6 ± 0.6, +16.0 ± 0.6
- C[C@H](F)C(=C=S)[C@H](C)S → C=CC(=C=S)C(C)F.S: 61.3 ± 2.1, +20.3 ± 0.6
- CC(=C=O)C(O)CS → CC(=C=O)CC=O.S: 62.9 ± 0.6, +12.7 ± 0.6
- S=C1CCN=C1SS → S.S=C1CC=NC1=S: 70.4 ± 0.6, +24.1 ± 0.6
- C=C(C)SCC(C)(S)NN → C=C(CSC(=C)C)NN.S: 76.5 ± 0.7, +24.2 ± 0.7